Calculated start, saddle point and product (electronic energies, gas phase; machine-learned potential, ±0.6 kcal/mol)

O=CC1(BCCCl)CO1 → C=[O+]/C(=[BH-]/CCCl)C=O (ring opening)

Reactant (Å):
O 0.237 -1.757 -1.799
C -0.291 -0.717 -2.109
C -0.495 0.430 -1.176
B 0.164 0.578 0.224
C 0.780 -0.621 1.001
C 1.205 -0.286 2.413
Cl 1.976 -1.684 3.227
C -1.849 1.054 -1.314
O -0.748 1.657 -1.920
H -0.668 -0.532 -3.132
H 0.140 1.682 0.678
H 1.638 -0.972 0.416
H 0.102 -1.479 0.989
H 0.359 -0.005 3.034
H 1.934 0.519 2.433
H -2.556 0.578 -1.985
H -2.269 1.574 -0.462

Transition state (Å), 39.4 kcal/mol above it:
O -0.296 -1.948 -1.398
C -0.621 -0.845 -1.788
C -0.424 0.389 -1.043
B 0.330 0.601 0.273
C 1.010 -0.580 1.033
C 1.455 -0.222 2.433
Cl 2.346 -1.566 3.217
C -2.179 1.169 -1.772
O -0.902 1.520 -1.748
H -1.053 -0.697 -2.800
H 0.384 1.723 0.680
H 1.881 -0.876 0.432
H 0.379 -1.471 1.028
H 0.610 -0.006 3.082
H 2.127 0.631 2.439
H -2.707 1.224 -2.714
H -2.681 0.970 -0.837

Product (Å), at 26.8 kcal/mol:
O -0.355 -2.125 -1.104
C -0.693 -1.038 -1.529
C -0.692 0.194 -0.767
B 0.140 0.540 0.442
C 0.952 -0.553 1.222
C 1.827 0.023 2.310
Cl 2.716 -1.252 3.208
C -2.309 1.138 -2.197
O -1.354 1.244 -1.347
H -0.935 -0.911 -2.607
H 0.137 1.685 0.787
H 1.546 -1.152 0.527
H 0.246 -1.272 1.652
H 1.246 0.563 3.052
H 2.586 0.690 1.910
H -2.642 2.064 -2.631
H -2.758 0.179 -2.410

Changing bonds at start, saddle and product (Å; atoms numbered as listed): C3-C8 1.50, 2.05, 2.36


CC/C(COC(F)(F)F)=N/C → C=NC(=C)CC.OC(F)(F)F

Reactant (Å):
C 0.701 -0.077 -0.210
C -0.701 0.099 0.339
N -1.599 0.825 -0.192
C -1.324 1.568 -1.407
O 0.575 -0.789 -1.455
C 1.732 -1.019 -2.086
F 2.364 0.112 -2.425
F 2.591 -1.728 -1.345
F 1.476 -1.697 -3.189
C -1.010 -0.648 1.605
C -0.271 -0.062 2.807
H 1.310 -0.664 0.472
H 1.188 0.883 -0.387
H -0.267 1.683 -1.654
H -1.812 1.060 -2.238
H -1.777 2.552 -1.312
H -2.085 -0.604 1.763
H -0.727 -1.696 1.476
H -0.589 0.963 2.986
H 0.809 -0.059 2.657
H -0.475 -0.644 3.703

Transition state (Å), 68.8 kcal/mol above it:
C 0.236 -0.678 0.366
C 0.119 0.047 -0.812
N -1.026 0.675 -1.086
C -2.089 0.555 -0.240
O -0.482 1.012 1.755
C -0.782 0.425 2.875
F 0.181 -0.436 3.297
F -1.916 -0.325 2.807
F -0.963 1.295 3.877
C 1.320 0.360 -1.658
C 1.919 -0.883 -2.311
H 1.209 -0.877 0.792
H -0.599 -1.178 0.829
H -2.946 1.148 -0.529
H -1.509 0.965 0.792
H -2.336 -0.430 0.166
H 1.009 1.079 -2.413
H 2.070 0.848 -1.032
H 2.789 -0.621 -2.911
H 1.192 -1.369 -2.960
H 2.237 -1.607 -1.560

Product (Å), at -1.4 kcal/mol:
C -0.048 -2.097 -0.127
C 0.017 -0.817 -0.499
N -0.975 0.114 -0.090
C -2.202 -0.162 -0.278
O -0.469 2.477 1.144
C -0.810 2.322 2.412
F -0.044 1.426 3.055
F -2.079 1.887 2.555
F -0.708 3.476 3.054
C 1.129 -0.177 -1.275
C 2.234 -1.124 -1.705
H 0.729 -2.795 -0.398
H -0.857 -2.456 0.492
H -2.952 0.533 0.076
H -0.603 1.612 0.670
H -2.517 -1.074 -0.782
H 0.693 0.318 -2.147
H 1.537 0.627 -0.657
H 2.991 -0.586 -2.271
H 1.847 -1.922 -2.339
H 2.720 -1.579 -0.844

Changing bonds at start, saddle and product (Å; atoms numbered as listed): C1-O5 1.44, 2.30, 4.77; C4-H15 1.09, 1.25, 2.57; O5-H15 3.12, 1.41, 1.00


C/N=C(\CN)CF → C=NC(=C)CN.F (loss of hydrogen fluoride)

Reactant (Å):
C -0.511 -0.615 0.758
C 0.325 0.503 0.176
N 1.144 0.411 -0.791
C 1.347 -0.897 -1.399
N -1.632 -0.901 -0.142
C 0.146 1.856 0.797
F -1.218 2.108 0.951
H -0.824 -0.335 1.769
H 0.099 -1.515 0.837
H 1.702 -1.628 -0.669
H 2.093 -0.808 -2.183
H 0.415 -1.269 -1.822
H -2.233 -0.089 -0.192
H -2.192 -1.652 0.241
H 0.575 2.623 0.160
H 0.590 1.896 1.793

Transition state (Å), 48.2 kcal/mol above it:
C -0.232 -0.613 0.909
C 0.579 0.512 0.343
N 1.095 0.368 -0.857
C 1.114 -0.842 -1.467
N -1.205 -0.924 -0.200
C 0.218 1.867 0.794
F -1.186 2.076 0.561
H -0.789 -0.336 1.799
H 0.332 -1.525 1.096
H 1.222 -1.752 -0.863
H 1.630 -0.877 -2.416
H -0.486 -0.976 -1.093
H -1.846 -0.143 -0.300
H -1.709 -1.795 -0.106
H 0.755 2.615 0.219
H 0.336 2.033 1.864

Product (Å), at -0.7 kcal/mol:
C -0.269 -0.560 0.724
C 0.710 0.492 0.283
N 1.669 0.230 -0.723
C 1.786 -0.942 -1.206
N -1.348 -0.706 -0.272
C 0.691 1.728 0.795
F -2.850 1.352 0.307
H -0.724 -0.241 1.660
H 0.247 -1.505 0.914
H 1.191 -1.802 -0.893
H 2.533 -1.108 -1.972
H -0.962 -0.773 -1.206
H -2.338 0.609 -0.003
H -1.872 -1.557 -0.108
H 1.389 2.466 0.433
H -0.026 2.005 1.552

Bond lengths, start to saddle to product (Å; atoms in order): C4-H12 1.09, 1.65, 2.75; N5-H13 1.01, 1.01, 1.67; C6-F7 1.40, 1.44, 3.59; N5-H12 2.67, 1.15, 1.01; F7-H13 2.68, 2.47, 0.95